Computed reactions, easiest found (electronic energies, gas phase; products apart; closed-shell steps only)

**CC1=CC(C)(Br)CO1**
  CC1=CC(C)(Br)OC1   reaction energy 1 ± 2 kJ/mol   Ea = 85 ± 2 kJ/mol  ([1,3] shift of a group)
  CC1=COC(C)(Br)C1   reaction energy 3 ± 2 kJ/mol   Ea = 275 ± 2 kJ/mol
  CC/C(Br)=C\C(C)=O   reaction energy 9 ± 2 kJ/mol   Ea = 327 ± 2 kJ/mol

**BC1CC1=N**
  BNC1=CC1   reaction energy -57 ± 1 kJ/mol   Ea = 94 ± 1 kJ/mol  ([1,3] shift of a group)
  B=CCC=N   reaction energy 18 ± 2 kJ/mol   Ea = 107 ± 2 kJ/mol
  BC=C.[C-]#[NH+]   reaction energy 41 ± 1 kJ/mol   Ea = 136 ± 1 kJ/mol  (retro-[2+1] cycloaddition)
  B/C=C\C=N   reaction energy -72 ± 1 kJ/mol   Ea = 219 ± 2 kJ/mol
  BCCC#N   reaction energy -136 ± 1 kJ/mol   Ea = 225 ± 2 kJ/mol
  C1C2[BH-]3[NH2+]C132   reaction energy 50 ± 2 kJ/mol   Ea = 240 ± 2 kJ/mol

**C=C=CC(=N)C(C)=C=S**
  CC(=C=S)c1ccc[nH]1   reaction energy -174 ± 3 kJ/mol   Ea = 280 ± 3 kJ/mol

**O/C=C1/CCCC(P)OC1**
  C=C(C=O)CCCC(O)P   reaction energy -6 ± 3 kJ/mol   Ea = 139 ± 3 kJ/mol
  O/C=C(\CO)CCCC=P   reaction energy 31 ± 3 kJ/mol   Ea = 205 ± 3 kJ/mol
  C=C(CO)CCCC(=O)P   reaction energy -6 ± 3 kJ/mol   Ea = 212 ± 3 kJ/mol
  O/C=C(\CO)CC/C=C/P   reaction energy 41 ± 3 kJ/mol   Ea = 294 ± 3 kJ/mol
  C=CC(P)OCC(=C)CO   reaction energy 97 ± 3 kJ/mol   Ea = 299 ± 3 kJ/mol

**ON1CN=CCC1=S**
  O/N=C1/CC=NCS1   reaction energy 17 ± 2 kJ/mol   Ea = 216 ± 3 kJ/mol  ([1,3] shift of a group)
  ON1CN=CC=C1S   reaction energy 72 ± 2 kJ/mol   Ea = 241 ± 2 kJ/mol  ([1,3] hydrogen shift)
  [O-][NH+]1CN=CCC1=S   reaction energy 157 ± 2 kJ/mol   Ea = 281 ± 2 kJ/mol  ([1,2] hydrogen shift)
  O/N=C/N=C\CC=S   reaction energy 112 ± 2 kJ/mol   Ea = 311 ± 2 kJ/mol
  O.S=C1CC=NC=N1   reaction energy -47 ± 2 kJ/mol   Ea = 314 ± 2 kJ/mol  (loss of water)

**COCC(=O)C#CN**
  COCC(O)=C=C=N   reaction energy 27 ± 2 kJ/mol   Ea = 191 ± 2 kJ/mol  ([1,5] hydrogen shift)
  N[C]C1COCC1=O   reaction energy -16 ± 2 kJ/mol   Ea = 244 ± 9 kJ/mol
  C=C(O)C#CN.C=O   reaction energy 76 ± 2 kJ/mol   Ea = 256 ± 2 kJ/mol  (loss of formaldehyde)
  COCC#CC(N)=O   reaction energy -65 ± 2 kJ/mol   Ea = 269 ± 2 kJ/mol  ([1,3] shift of a group)
  COC1C(=O)/C1=C\N   reaction energy 46 ± 2 kJ/mol   Ea = 270 ± 2 kJ/mol
  COCC(=O)C=C=N   reaction energy -66 ± 2 kJ/mol   Ea = 316 ± 2 kJ/mol

**CC(C)(O)C(O)ON**
  CC(C)(O)C=O.NO   reaction energy 64 ± 2 kJ/mol   Ea = 207 ± 2 kJ/mol

**COC(C)(Cl)/C(=C\N)PC**
  C=C(OC)/C(=C\N)PC.Cl   reaction energy 69 ± 3 kJ/mol   Ea = 83 ± 3 kJ/mol  (loss of hydrogen chloride)
  CO.CP/C(C=N)=C(\C)Cl   reaction energy 76 ± 3 kJ/mol   Ea = 168 ± 3 kJ/mol  (loss of methanol)
  COC(C)(Cl)/C(CN)=P/C   reaction energy 35 ± 3 kJ/mol   Ea = 267 ± 3 kJ/mol  ([1,3] hydrogen shift)
  COC(N)/C(PC)=C(/C)Cl   reaction energy 19 ± 3 kJ/mol   Ea = 285 ± 3 kJ/mol  ([1,3] shift of a group)
  C.CO/C(Cl)=C(/C=N)PC   reaction energy 92 ± 3 kJ/mol   Ea = 310 ± 3 kJ/mol  (loss of methane)

**C=C(CO)C(N)CC**
  C[C@]1(CO)CC[C@@H]1N   reaction energy 8 ± 2 kJ/mol   Ea = 307 ± 9 kJ/mol
  CC/C=C(\CN)CO   reaction energy 3 ± 2 kJ/mol   Ea = 317 ± 3 kJ/mol  ([1,3] shift of a group)
  C=CC(N)CC.C=O   reaction energy 89 ± 2 kJ/mol   Ea = 340 ± 9 kJ/mol  (loss of formaldehyde)
  C=CCO.CCC=N   reaction energy 90 ± 2 kJ/mol   Ea = 437 ± 2 kJ/mol

**C/C=C(\CBr)CCO**
  Br.C=CC(=C)CCO   reaction energy 75 ± 2 kJ/mol   Ea = 173 ± 2 kJ/mol  (loss of hydrogen bromide)
  Br.C/C=C1/CCOC1   reaction energy 51 ± 2 kJ/mol   Ea = 181 ± 2 kJ/mol  (loss of hydrogen bromide)
  C=C(CC)CBr.C=O   reaction energy 81 ± 2 kJ/mol   Ea = 193 ± 2 kJ/mol  (loss of formaldehyde)
  C[C@H]1OCC[C@@H]1CBr   reaction energy -43 ± 2 kJ/mol   Ea = 276 ± 2 kJ/mol
  CCC1(CBr)CCO1   reaction energy 21 ± 2 kJ/mol   Ea = 279 ± 2 kJ/mol
  C=C/C(=C/C)CBr.O   reaction energy 36 ± 2 kJ/mol   Ea = 292 ± 2 kJ/mol  (loss of water)

**C[C@H]1CS[Si@@](C)(N)[C@H]1C**
  C=C(C)[C@H](C)[Si@](C)(N)S   reaction energy 56 ± 3 kJ/mol   Ea = 314 ± 3 kJ/mol
  C.C[C@H]1CS[Si](=N)[C@H]1C   reaction energy 195 ± 3 kJ/mol   Ea = 332 ± 3 kJ/mol  (loss of methane)

**C/C=C(\C)[C@H](N)[C@H](C)O**
  C=CC(N)/C(C)=C/C.O   reaction energy 65 ± 3 kJ/mol   Ea = 291 ± 3 kJ/mol  (loss of water)
  C.C/C=C(\C)C(N)C=O   reaction energy 47 ± 3 kJ/mol   Ea = 374 ± 3 kJ/mol  (loss of methane)
  C/C=C(\C)CN.CC=O   reaction energy 64 ± 3 kJ/mol   Ea = 390 ± 3 kJ/mol  (loss of acetaldehyde)